Isomers, calculated energies in kJ/mol (electronic energies, gas phase; best shapes found)

| isomer | energy |
|---|---|
| C=NC(=C=C=C=N)CCO | 0 |
| C=NOCCC#CC=C=N | 95 ± 3 |
| CN1OCCC1=C=C=C=N | 108 ± 3 |
| C=CC(=C=C=C=N)N(C)O | 145 ± 3 |
| CN1OCCC1=C=C1C=N1 | 194 ± 3 |
| C/N=C(\C#CC#[NH+])CC[O-] | 228 ± 9 |